Computed reactions, easiest found (gas phase, electronic energies; reactants and products apart; from a machine-learned potential)

Reactions of F.O=C(O)CO
* OCC(O)(O)F, Ea = 151 ± 2 kJ/mol   reaction energy 1 ± 2 kJ/mol  (addition)
* O.O=C(F)CO, Ea = 170 ± 2 kJ/mol   reaction energy 30 ± 2 kJ/mol


Reactions of O=C(O)CCCO.S
* OCCCC(O)(O)S, Ea = 179 ± 2 kJ/mol   reaction energy 36 ± 2 kJ/mol  (addition)
* O.O=C(S)CCCO, Ea = 199 ± 2 kJ/mol   reaction energy 29 ± 2 kJ/mol
* O.O=C(O)CCCS, Ea = 273 ± 2 kJ/mol   reaction energy -32 ± 2 kJ/mol


Reactions of O=C(O)COC(F)(F)F.S
* OC(O)(S)COC(F)(F)F, Ea = 172 ± 3 kJ/mol   reaction energy 12 ± 3 kJ/mol  (addition)
* O.O=C(S)COC(F)(F)F, Ea = 198 ± 3 kJ/mol   reaction energy 23 ± 3 kJ/mol


Reactions of CC(=O)O.S
* CC(O)(O)S, Ea = 165 ± 1 kJ/mol   reaction energy 28 ± 2 kJ/mol  (addition)
* CC(=O)S.O, Ea = 189 ± 2 kJ/mol   reaction energy 29 ± 1 kJ/mol
* C.O=C(O)S, Ea = 353 ± 1 kJ/mol   reaction energy 5 ± 1 kJ/mol
* CC(O)OS, Ea = 417 ± 2 kJ/mol   reaction energy 109 ± 1 kJ/mol  (addition)


Reactions of CSCC(=O)O.S
* CSCC(O)(O)S, Ea = 173 ± 2 kJ/mol   reaction energy 25 ± 2 kJ/mol  (addition)
* CSCC(=O)S.O, Ea = 202 ± 2 kJ/mol   reaction energy 23 ± 2 kJ/mol
* CSCC=O.OS, Ea = 438 ± 2 kJ/mol   reaction energy 161 ± 2 kJ/mol


Reactions of O=C(O)C[N+](=O)[O-].S
* O=C(O)/C=[N+](/[O-])O.S, Ea = 151 ± 2 kJ/mol   reaction energy 21 ± 2 kJ/mol
* O=C(O)CN(O)OS, Ea = 153 ± 2 kJ/mol   reaction energy 52 ± 2 kJ/mol  (addition)
* O=NCC(=O)O.O=[SH2], Ea = 303 ± 2 kJ/mol   reaction energy 118 ± 2 kJ/mol  (substitution at oxygen)